Loss of methanethiol: 6 computed examples (electronic energies, gas phase; closed-shell steps only)

barrier in kJ/mol
CS[C@H](S)O[C@H](N)CF → CS.NC(CF)OC=S: 159 ± 3
CSSNOCCCF → CS.FCCCON=S: 240 ± 3
CSC1([SiH3])OC=NS1 → CS.[SiH2]=C1OC=NS1: 249 ± 2
CCC(CC)(SC)C(F)P → CCC(CC)=C(F)P.CS: 285 ± 9
CC(CSCS)N(C)C → CN(C)C1(C)CS1.CS: 309 ± 3
C/C=C(/CCl)SC → CC=C=CCl.CS: 339 ± 2